Computed reactions, easiest found (gas phase, electronic energies; products apart; machine-learned potential, ±3 kJ/mol)

{
  "reactant": "CS(=O)C(NS)C(=O)O",
  "reactions_kj_mol": [
    {
      "product": "C[S+](O)[CH-]NS.O=C=O",
      "barrier": 153,
      "reaction_energy": 93,
      "type": "loss of carbon dioxide"
    },
    {
      "product": "C[S+](O)/C(NS)=C(\\[O-])O",
      "barrier": 181,
      "reaction_energy": 63,
      "type": "[1,3] hydrogen shift"
    },
    {
      "product": "[CH2-][S+](O)C(NS)C(=O)O",
      "barrier": 216,
      "reaction_energy": 125,
      "type": "[1,3] hydrogen shift"
    },
    {
      "product": "[CH2-][S+]1OC(O)(O)C1NS",
      "barrier": 245,
      "reaction_energy": 144
    }
  ]
}